Loss of methanol: 6 computed examples (electronic energies, gas phase; products apart; closed-shell steps only)

barrier, reaction energy in kcal/mol
C=CC(C)(/N=C(/C)S)OC>>C=C/C(C)=N/C(C)=S.CO  19.5 ± 0.7  +7.9 ± 0.7
CC/C=C(/O)OC>>CCC=C=O.CO  43.6 ± 0.3  +13.4 ± 0.3
CC[C@@](NC)(OC)[C@H](F)Br>>CC/C(NC)=C(/F)Br.CO  59.7 ± 0.7  +20.6 ± 0.7
CON(C)C(=O)C(C)C>>C=NC(=O)C(C)C.CO  65.3 ± 0.6  -9.8 ± 0.6
COC(=O)CCOCO>>CO.O=C=CCOCO  82.3 ± 0.4  +43.3 ± 0.4
CC[C@@H](O)[C@@H](F)OC>>CC/C(O)=C\F.CO  86.8 ± 0.6  +27.3 ± 0.6